Isomers by computed energy, kcal/mol (gas phase, electronic energies; best shapes found; machine-learned potential)

| isomer | energy |
|---|---|
| C[C@@H]1C[C@](C)(N)OC1=N | 0.0 |
| C[C@@H](C#N)C[C@](C)(N)O | 6.5 ± 0.6 |
| CC(=C=N)CC(C)(N)O | 33.4 ± 0.6 |

---

| isomer | energy |
|---|---|
| C=C(N)BOC | 0.0 |
| COBC(C)=N | 1.8 ± 0.4 |
| C=[O+]/[BH-]=C(\C)N | 44.9 ± 2.0 |

---

| isomer | energy |
|---|---|
| C[C@@H]1S[C@@](C)(Br)C1=O | 0.0 |
| C=CC(=O)C(C)(S)Br | 8.9 ± 0.6 |
| CC(=S)/C(O)=C\CBr | 10.1 ± 0.6 |
| C=CC(O)(Br)C(C)=S | 13.0 ± 0.6 |
| C=C[C@@]1(O)S[C@@]1(C)Br | 17.6 ± 0.6 |
| C=CC(O)(S)C(=C)Br | 24.5 ± 0.6 |
| C=C=C(O)C(C)(S)Br | 34.1 ± 0.6 |

---

| isomer | energy |
|---|---|
| ClC1=C(Cl)CCC=C1 | 0.0 |
| ClC1=C=C(Cl)CCC1 | 40.0 ± 0.6 |
| ClC1=C2[C@@H](CC1)[C@H]2Cl | 49.5 ± 0.6 |

---

| isomer | energy |
|---|---|
| C/C(C=C=O)=C\C(F)=S | 0.0 |
| C=C(C)C(=C=O)C(F)=S | 1.1 ± 0.6 |
| CC1=C(C(F)=S)C(=O)C1 | 2.5 ± 0.6 |
| O=C1CC2=C1C(F)SC2 | 5.2 ± 0.6 |
| C=C1CC(O)=C1C(F)=S | 7.3 ± 0.6 |
| C=C1CC(=O)C1C(F)=S | 11.3 ± 0.6 |
| C#CCC(=O)/C=C(\F)S | 28.4 ± 0.6 |

---

| isomer | energy |
|---|---|
| N=C1CCSC[C@@H]1[C@H](N)F | 0.0 |
| NC1=C(C(N)F)CSCC1 | 1.8 ± 0.7 |
| C=C/C(N)=C(\CS)C(N)F | 20.8 ± 0.7 |

---

| isomer | energy |
|---|---|
| CCC[BH-]1S[SH+]1 | 0.0 |
| CCC[S+]1[BH2-]S1 | 0.9 ± 0.4 |
| CCC[SH+]B[S-] | 6.5 ± 0.4 |
| CC/C=[S+]/[BH2-]S | 14.4 ± 0.4 |
| CC/C=[S+]\[BH2-]S | 16.8 ± 0.4 |

---

| isomer | energy |
|---|---|
| CC(O)P(S)CCF | 0.0 |
| C=P(F)(CS)C(C)O | 4.7 ± 0.6 |
| CC(O)P(CF)CS | 17.6 ± 0.6 |
| C=P(S)(CF)C(C)O | 31.1 ± 0.6 |

---

| isomer | energy |
|---|---|
| NC1CCCS1 | 0.0 |
| CCCSC=N | 11.4 ± 0.4 |
| N=CCCCS | 14.5 ± 0.4 |

---

| isomer | energy |
|---|---|
| C/C=C(\C)C(C)C(=O)F | 0.0 |
| C=C/C(C)=C/C(F)OC | 30.5 ± 0.6 |
| C/C=C(C)/C=C(\F)OC | 31.6 ± 0.6 |
| CO[C@@]1(F)C=C(C)[C@@H]1C | 34.1 ± 0.6 |
| CC/C(C)=C\C1(F)CO1 | 36.2 ± 0.6 |